Computed reactions, easiest found (electronic energies, gas phase; reactants and products apart; closed-shell steps only)

# OCC1=C(S)N(O)[SiH2]NC1
1. C=C1CN[SiH2]N(O)C1=S.O; activation energy 21 ± 1 kcal/mol   ΔE = -13 ± 1 kcal/mol  (loss of water)
2. OCC1=C([S-])[NH+](O)[SiH2]NC1; activation energy 33 ± 1 kcal/mol   ΔE = 8 ± 1 kcal/mol  ([1,3] hydrogen shift)
3. OCC1CN[SiH2]N(O)C1=S; activation energy 44 ± 1 kcal/mol   ΔE = -25 ± 1 kcal/mol  ([1,3] hydrogen shift)
4. OCC1=C([S-])N(O)[SiH2][NH2+]C1; activation energy 62 ± 1 kcal/mol   ΔE = 19 ± 1 kcal/mol  ([1,5] hydrogen shift)
5. OC[C@@H]1CN[SiH2]N2O[C@@]12S; activation energy 67 ± 1 kcal/mol   ΔE = 7 ± 1 kcal/mol
6. ON1[SiH2]NC[C@@]2(CO2)[C@H]1S; activation energy 74 ± 1 kcal/mol   ΔE = 13 ± 1 kcal/mol


# C#CN=C=C=S.CC(P)OC#N
1. CC(OC#N)[PH2]=CC#[N+]C#C[S-]; activation energy 11 ± 2 kcal/mol   ΔE = -15 ± 2 kcal/mol  (addition)


# CC#CC(ON)OCS
1. C=S.CC#CC(O)ON; activation energy 43 ± 1 kcal/mol   ΔE = 17 ± 1 kcal/mol
2. CC=C=CON.O=CS; activation energy 46 ± 1 kcal/mol   ΔE = 6 ± 1 kcal/mol
3. C=O.CC(S)=C=CON; activation energy 49 ± 1 kcal/mol   ΔE = 15 ± 1 kcal/mol  (loss of formaldehyde)
4. CC=C=COCS.N=O; activation energy 51 ± 1 kcal/mol   ΔE = 29 ± 1 kcal/mol


# C#CC(F)(CC=O)N=C
1. C#N.C=C=C(F)CC=O; activation energy 45 ± 1 kcal/mol   ΔE = 5 ± 1 kcal/mol  (loss of hydrogen cyanide)
2. C#C/C(F)=N/COC=C; activation energy 46 ± 1 kcal/mol   ΔE = 10 ± 1 kcal/mol  ([3,3] sigmatropic shift)
3. C#C/C(=C\C=O)N=C.F; activation energy 48 ± 1 kcal/mol   ΔE = 6 ± 1 kcal/mol  (loss of hydrogen fluoride)
4. C=COC=C=C(F)N=C; activation energy 50 ± 1 kcal/mol   ΔE = 16 ± 1 kcal/mol  ([3,3] sigmatropic shift)
5. C#CC1(F)C=COCN1; activation energy 53 ± 1 kcal/mol   ΔE = -7 ± 1 kcal/mol
6. C#C/C(F)=N/C.C=C=O; activation energy 58 ± 1 kcal/mol   ΔE = 15 ± 1 kcal/mol  (loss of ketene)
7. C=NC1(F)C=COC=C1; activation energy 76 ± 1 kcal/mol   ΔE = -29 ± 1 kcal/mol
8. C=N[C@@]1(F)C(=C)[C@@H]1C=O; activation energy 88 ± 1 kcal/mol   ΔE = 3 ± 1 kcal/mol


# C#COCN(O)PC
1. C=C=O.C=[N+]([O-])PC; activation energy 14 ± 1 kcal/mol   ΔE = -16 ± 1 kcal/mol  (loss of ketene)
2. C#COCN=[PH](C)O; activation energy 52 ± 2 kcal/mol   ΔE = -58 ± 1 kcal/mol  ([1,2] shift of a group)
3. C#CO/C=N/PC.O; activation energy 56 ± 2 kcal/mol   ΔE = -28 ± 1 kcal/mol  (loss of water)


# CCC1(NC)OCC(=O)O1
1. CCC(=O)OCC(=O)NC; activation energy 37 ± 1 kcal/mol   ΔE = -12 ± 1 kcal/mol
2. CC/C(=N\C)OC(=O)CO; activation energy 53 ± 1 kcal/mol   ΔE = 13 ± 1 kcal/mol
3. CC/C(=N/C)OC(=O)CO; activation energy 59 ± 1 kcal/mol   ΔE = 10 ± 1 kcal/mol
4. CCC(=O)COC(=O)NC; activation energy 77 ± 1 kcal/mol   ΔE = -7 ± 1 kcal/mol
5. C/N=C1\OCC(=O)O1.CC; activation energy 107 ± 1 kcal/mol   ΔE = 18 ± 1 kcal/mol  (loss of ethane)


# C=N/C(C)=C(\N)C(C)CC
1. CCC(C)C(=N)/C(C)=N\C; activation energy 45 ± 1 kcal/mol   ΔE = 2 ± 1 kcal/mol  ([1,5] hydrogen shift)
2. C=C([N-]C)C(=[NH2+])C(C)CC; activation energy 64 ± 1 kcal/mol   ΔE = 30 ± 1 kcal/mol  ([1,4] hydrogen shift)
3. C=[NH+][C-](C)/C(N)=C(\C)CC; activation energy 75 ± 1 kcal/mol   ΔE = 27 ± 1 kcal/mol


# CC(C)C[C@@H](O)[C@H]1[BH2-][NH2+]1
1. BNCC(O)CC(C)C; activation energy 58 ± 1 kcal/mol   ΔE = -22 ± 1 kcal/mol


# CNC(C)N(CCl)C(=O)F
1. C/C=N/C.O/C(F)=N/CCl; activation energy 27 ± 1 kcal/mol   ΔE = 36 ± 1 kcal/mol
2. C[C@@H]1NCO[C@@H](F)N1CCl; activation energy 70 ± 1 kcal/mol   ΔE = 12 ± 1 kcal/mol
3. CC=N.CO/C(F)=N/CCl; activation energy 105 ± 1 kcal/mol   ΔE = 41 ± 1 kcal/mol
4. C.C/N=C\N(CCl)C(=O)F; activation energy 109 ± 1 kcal/mol   ΔE = 20 ± 1 kcal/mol  (loss of methane)


# CC(C)(Cl)C1CN1
1. [CH2-]/[NH+]=C/C(C)(C)Cl; activation energy 48 ± 1 kcal/mol   ΔE = 22 ± 1 kcal/mol  (ring opening)
2. C=C(C)C1CN1.Cl; activation energy 51 ± 1 kcal/mol   ΔE = 21 ± 1 kcal/mol  (loss of hydrogen chloride)
3. CC(C)(Cl)CC=N; activation energy 64 ± 2 kcal/mol   ΔE = -15 ± 1 kcal/mol
4. C[C@@H](CCl)[C@@H]1CN1; activation energy 66 ± 1 kcal/mol   ΔE = 4 ± 1 kcal/mol
5. C/N=C/C(C)(C)Cl; activation energy 66 ± 1 kcal/mol   ΔE = -11 ± 1 kcal/mol
6. C=C(N)C(C)(C)Cl; activation energy 67 ± 1 kcal/mol   ΔE = -16 ± 1 kcal/mol


# C=C=C=NC=C=CN
1. C=C1[C]N=C/C1=C/N; activation energy 24 ± 1 kcal/mol   ΔE = -3 ± 2 kcal/mol  (ring closure (ring of 5))
2. C=C=C1N=C/C1=C\N; activation energy 27 ± 1 kcal/mol   ΔE = -16 ± 1 kcal/mol  (ring closure (ring of 4))
3. N/C=C1\C=NC#CC1; activation energy 45 ± 1 kcal/mol   ΔE = 2 ± 1 kcal/mol  (ring closure (ring of 6))


# CCC(=O)C/C=N\CC=N
1. CCC(=O)CC1N=CCN1; activation energy 45 ± 1 kcal/mol   ΔE = -18 ± 1 kcal/mol